Lowest calculated barriers found (gas phase, no zero-point energy; reactants and products apart; from a machine-learned potential)

Reactions of CC(O[SiH3])C(=O)O

| product | barrier (kJ/mol) | reaction energy (kJ/mol) |
|---|---|---|
| CC1O[SiH2]OC1=O.[H][H] | 172 ± 2 | -47 ± 2 |
| C[C@@H]1O[SiH2]O[C@@H]1O | 200 ± 2 | -100 ± 2 |
| CC(C=O)O[SiH2]O | 215 ± 2 | -103 ± 2 |
| C=CC(=O)O.O[SiH3] | 291 ± 2 | 54 ± 2 |
| CC(O[SiH3])=C(O)O | 318 ± 2 | 97 ± 2 |
| CCO[SiH3].O=C=O | 328 ± 2 | -24 ± 2 |

Reactions of C=C1[C@@H](OC)OC[C@H](N)N1N

| product | barrier (kJ/mol) | reaction energy (kJ/mol) |
|---|---|---|
| C=O.CC1=COCC(N)N1N | 209 ± 3 | 56 ± 3 |
| CO/C=C(/C)N(N)C(N)C=O | 303 ± 3 | 42 ± 3 |

Reactions of CC1=CC=C(Cl)C1N=C=O

| product | barrier (kJ/mol) | reaction energy (kJ/mol) |
|---|---|---|
| CC1C=CC(Cl)=C1N=C=O | 122 ± 3 | -20 ± 3 |
| CC1=C(N=C=O)C(Cl)C=C1 | 138 ± 3 | -20 ± 3 |
| CC1(N=C=O)C=CC(Cl)=C1 | 198 ± 3 | 5 ± 3 |
| CC1=CC(Cl)(N=C=O)C=C1 | 219 ± 3 | 8 ± 3 |
| C=C1C=C[C@@H](Cl)[C@@H]1N=C=O | 297 ± 3 | -1 ± 3 |

Reactions of C=C1CC(=O)CON1SC

| product | barrier (kJ/mol) | reaction energy (kJ/mol) |
|---|---|---|
| CS/N=C(\C)CC(=O)C=O | 146 ± 9 | -160 ± 3 |
| C=S.CC1=NOCC(=O)C1 | 149 ± 3 | 29 ± 3 |
| C=C(CC(=O)C=O)NSC | 262 ± 3 | -127 ± 3 |
| C=C1C=C(O)CON1SC | 286 ± 3 | 24 ± 3 |
| C=C1CC(=O)C[N+]1([O-])SC | 306 ± 3 | 63 ± 3 |

Reactions of C[C@@H](O)[C@@H]1O[C@@H](O)C1(C)C

| product | barrier (kJ/mol) | reaction energy (kJ/mol) |
|---|---|---|
| C[C@@H](O)[C@H](O)C(C)(C)C=O | 193 ± 2 | -41 ± 2 |

Reactions of N[C@@H]1[C@H](N)[C@H]1F.O=C1NCOS1

| product | barrier (kJ/mol) | reaction energy (kJ/mol) |
|---|---|---|
| N[C@@H]1[C@@H](F)[C@@H]1NC(=O)NCOS | 84 ± 4 | -65 ± 4 |
| N[C@@H]1[C@@H](F)[C@@H]1N[C@]1(O)NCOS1 | 147 ± 4 | -18 ± 4 |

Reactions of CC1C=C=C=NCC1

| product | barrier (kJ/mol) | reaction energy (kJ/mol) |
|---|---|---|
| CC1C=C(C#N)CC1 | 146 ± 9 | -282 ± 3 |
| CC1CC#CN=CC1 | 202 ± 2 | -13 ± 2 |
| CC1=CC#CNCC1 | 211 ± 2 | 1 ± 2 |
| C1#C[C@@H]2C[C@@H]2CCN1 | 303 ± 3 | 39 ± 2 |
| C[C@@H]1[C@H]2C#CNC[C@@H]12 | 323 ± 3 | 106 ± 2 |

Reactions of CP1NCON1C(=O)NN

| product | barrier (kJ/mol) | reaction energy (kJ/mol) |
|---|---|---|
| C=O.CP(=N)=NC(=O)NN | 120 ± 3 | -14 ± 3 |
| C=PNCO/N=C(/O)NN | 193 ± 3 | 149 ± 3 |
| CP1NCO[NH+]1/C([O-])=N/N | 205 ± 3 | 123 ± 3 |
| CP1N=C(NN)OC(O)N1 | 215 ± 3 | -127 ± 3 |
| CP1NCON1/C(O)=N\N | 237 ± 3 | 74 ± 3 |
| C=PNCONC(=O)NN | 279 ± 3 | 112 ± 3 |
| C=NP(C)N(O)C(=O)NN | 290 ± 3 | 47 ± 3 |